[1,4] hydrogen shift, calculated reaction energy (gas phase, no zero-point energy; closed-shell steps only; machine-learned potential)

(reaction energy; kJ/mol)
C=C1C(=S)CCN1N>>CC1=C([S-])CC[N+]1=N  -28 ± 2
CO/C(=C(/F)OC#N)N(C)S>>CO/C(C(F)OC#N)=[N+](/C)[S-]  -24 ± 3
CCC(CSC)(N=O)NC>>C=[NH+]C(CC)(CSC)N[O-]  +133 ± 9
COC1=C(Cl)[C@@](C)(N)O[C@H]1N>>C=[O+][C-]1[C@H](N)O[C@](C)(N)[C@@H]1Cl  +183 ± 3
CC(N)=C=C=C(S)Cl>>CC(=[NH2+])C=C=C([S-])Cl  -12 ± 2
CN/C(=C\CO)C(N)=S>>C/[NH+]=C(\CCO)C(=N)[S-]  +28 ± 3
O=C1NC(=O)C2=C1CO2>>[O-]C1=C2OC=C2C(O)=[NH+]1  +203 ± 3
C/C(F)=C(/NO)C(O)=S>>CC(F)/C(=[NH+]\O)C(=O)[S-]  +21 ± 3
C#CN(S)C(=O)N=O>>C=C=[N+]([S-])C(=O)N=O  +52 ± 9
NC(=C=S)CCl>>N=C([C]S)CCl  +150 ± 2
CN/C(=C\CO)C(N)=S>>C/[NH+]=C(/CCO)C(=N)[S-]  +33 ± 3
C=C=C(F)OC>>C=C[C-](F)[O+]=C  +100 ± 9